Easiest calculated reactions found for ClCC1CO1, by partner (electronic energies, gas phase; reactants and products apart; closed-shell steps only; from a machine-learned potential)

| partner | products | barrier (kcal/mol) | reaction energy (kcal/mol) |
|---|---|---|---|
| nitrone | CN(CCl)OCC1CO1 | 31.8 ± 0.6 | -14.0 ± 0.6 |
| 1,3-butadiene | C/C=C\C[C@H](Cl)[C@@H]1CO1 | 51.9 ± 2.1 | -23.3 ± 0.6 |
| hydroxyborane | OBOCCCCl | 36.2 ± 0.5 | -77.5 ± 0.5 |
| hydrogen cyanide | N#CC(CO)CCl | 56.3 ± 0.5 | -40.3 ± 0.5 |
| phenol | OCC(CCl)Oc1ccccc1 | 42.5 ± 0.8 | -27.7 ± 0.8 |
| N,N-dimethylvinylamine | CN(C)[C@H]1C[C@@H](CCl)CO1 | 52.2 ± 0.7 | -46.0 ± 0.7 |
| silane | C=CCCl.O[SiH3] | 54.0 ± 0.7 | -49.4 ± 0.4 |
| water | OCC(O)CCl | 48.2 ± 0.4 | -26.9 ± 0.4 |
| isoprene | CC(C)=CC[C@H](Cl)[C@@H]1CO1 | 50.9 ± 2.1 | -23.5 ± 0.7 |
| pyrrole | OC(CCl)Cn1cccc1 | 50.2 ± 0.7 | -35.9 ± 0.7 |
| dimethylborane | CB(C)[C@H]1O[C@@H]1CCl.[H][H] | 28.0 ± 0.6 | -0.7 ± 0.6 |
| hydroxylamine | NOCC(O)CCl | 45.7 ± 0.5 | -29.8 ± 0.5 |
| formic acid | O=COCC(O)CCl | 46.8 ± 0.6 | -28.9 ± 0.6 |
| cyclopentadiene | ClC[C@]1([C@H]2C=CCC2)CO1 | 51.6 ± 0.7 | -23.1 ± 0.7 |
| hydrazine | NNC(CO)CCl | 45.4 ± 0.5 | -32.5 ± 0.5 |
| 2-methoxybutadiene | COC1=CCC(CCl)COC1 | 47.9 ± 2.1 | -40.4 ± 0.8 |